Calculated reactions (electronic energies, gas phase; products in contact; from a machine-learned potential)

reactant: CS(=O)(/C=N\[O:2][C:1](=O)C[N+](=O)[O-])=[O:3]
product: CS(=O)(=CN=[O:2])[O:3][C:1](=O)C[N+](=O)[O-]
bonds: broken C1–O2; formed C1–O3
barrier: 210 ± 4 kJ/mol
reaction energy: +184 ± 4 kJ/mol

reactant: CS(=O)(=O)/C=N\O[C:2](=O)[CH2:1][N+](=O)[O-:3]
product: CS(=O)(=O)/C=N\O[C:2](=O)[O:3][N+]([O-])=[CH2:1]
bonds: broken C1–C2; formed C2–O3
barrier: 257 ± 4 kJ/mol
reaction energy: +67 ± 4 kJ/mol

reactant: CS(=O)(=O)/C=N\OC(=O)[CH2:1][N+:2](=O)[O-:3]
product: CS(=O)(=O)/C=N\OC(=O)[CH2:1][O:3][N:2]=O
bonds: broken C1–N2; formed C1–O3
barrier: 276 ± 4 kJ/mol
reaction energy: -4 ± 4 kJ/mol

reactant: CS(=O)(=O)/C=N\[O:3][C:2](=O)[CH2:1][N+:4](=O)[O-]
product: CS(=O)([O-])=CN=[O:3].O=[C:2]=[CH2:1].O=[N+:4]=O
bonds: broken C1–N4, C2–O3
barrier: 346 ± 10 kJ/mol
reaction energy: +272 ± 9 kJ/mol